Easiest reactions found, calculated (gas phase, electronic energies; relative to separate molecules)

From C=CC=C.O=C(O)Cc1ccc[nH]1
- C=CCCOC(=O)Cc1ccc[nH]1: barrier 39 ± 1 kcal/mol, reaction energy -12 ± 1 kcal/mol
- C=CC(C)OC(=O)Cc1ccc[nH]1: barrier 42 ± 1 kcal/mol, reaction energy -15 ± 1 kcal/mol
- C=C[C@@H](C)[C@H]1C=NC(CC(=O)O)=C1: barrier 49 ± 1 kcal/mol, reaction energy -4 ± 1 kcal/mol

From C=CC=C.C[Si](C)(C)c1ccc[nH]1
- C=C[C@@H]1C[C@@H]2C=C[C@@]1([Si](C)(C)C)N2: barrier 28 ± 1 kcal/mol, reaction energy 2 ± 1 kcal/mol
- C=CC(C)C[Si](C)(C)c1ccc[nH]1: barrier 91 ± 1 kcal/mol, reaction energy -19 ± 1 kcal/mol

From C=CC=C.c1ccc(Oc2ccc[nH]2)cc1
- C=C[C@@H](C)[C@@H]1C=NC(Oc2ccccc2)=C1: barrier 45 ± 1 kcal/mol, reaction energy -8 ± 1 kcal/mol

From C=CC=C.COc1ccc[nH]1
- C/C=C\Cc1c[nH]c(OC)c1: barrier 44 ± 2 kcal/mol, reaction energy -22 ± 1 kcal/mol
- C/C=C\Cc1cc[nH]c1OC: barrier 45 ± 1 kcal/mol, reaction energy -20 ± 1 kcal/mol
- C=CC(=C)[C@@H]1C=C[C@@H](OC)N1: barrier 61 ± 1 kcal/mol, reaction energy 1 ± 1 kcal/mol

From C=CC=C.Clc1ccc[nH]1
- C=C[C@@H]1C[C@@]2(Cl)C=C[C@@H]1N2: barrier 27 ± 1 kcal/mol, reaction energy -6 ± 1 kcal/mol
- Cl[C@@]12CC=CC[C@@H]1C=CN2: barrier 31 ± 1 kcal/mol, reaction energy -24 ± 1 kcal/mol
- C=C[C@@H](C)[C@@H]1C=CN=C1Cl: barrier 43 ± 1 kcal/mol, reaction energy -10 ± 1 kcal/mol
- C/C=C\Cc1c[nH]c(Cl)c1: barrier 46 ± 2 kcal/mol, reaction energy -22 ± 1 kcal/mol
- C=CCCC1C=CN=C1Cl: barrier 47 ± 1 kcal/mol, reaction energy -8 ± 1 kcal/mol
- C/C=C/CC1C=NC(Cl)=C1: barrier 50 ± 1 kcal/mol, reaction energy -8 ± 1 kcal/mol
- C/C=C/Cc1cc[nH]c1Cl: barrier 72 ± 1 kcal/mol, reaction energy -24 ± 1 kcal/mol

From C=C/C=C\OC.Clc1ccc[nH]1
- C=C[C@@H]1[C@H](OC)[C@@H]2C=C[C@@]1(Cl)N2: barrier 30 ± 1 kcal/mol, reaction energy -2 ± 1 kcal/mol
- C/C=C/[C@@H](OC)[C@@H]1C=NC(Cl)=C1: barrier 42 ± 1 kcal/mol, reaction energy -7 ± 1 kcal/mol
- COC/C=C\Cc1c[nH]c(Cl)c1: barrier 49 ± 2 kcal/mol, reaction energy -17 ± 1 kcal/mol
- COC/C=C/Cn1cccc1Cl: barrier 70 ± 1 kcal/mol, reaction energy -14 ± 1 kcal/mol
- C/C=C/C(OC)c1ccc(Cl)[nH]1: barrier 74 ± 1 kcal/mol, reaction energy -24 ± 1 kcal/mol

From C#Cc1ccc[nH]1.C=C/C=C/OC
- COC1C=CCC=C1c1ccc[nH]1: barrier 24 ± 1 kcal/mol, reaction energy -56 ± 1 kcal/mol
- C#CC1=NC=C[C@@H]1[C@@H](C)/C=C/OC: barrier 46 ± 1 kcal/mol, reaction energy -1 ± 1 kcal/mol

From C=C/C=C/OC.Nc1ccc[nH]1
- CO/C=C/[C@@H]1C[C@]2(N)C=C[C@H]1N2: barrier 30 ± 1 kcal/mol, reaction energy -3 ± 1 kcal/mol
- CO[C@@H]1C=CC[C@@]2(N)NC=C[C@@H]12: barrier 31 ± 1 kcal/mol, reaction energy -15 ± 1 kcal/mol
- CO/C=C/[C@@H](C)[C@H]1C=CNC1=N: barrier 34 ± 1 kcal/mol, reaction energy -13 ± 1 kcal/mol
- C=CC[C@@H](OC)[C@H]1C=CN=C1N: barrier 48 ± 1 kcal/mol, reaction energy -12 ± 1 kcal/mol